Isomers by computed energy, kJ/mol (electronic energies, gas phase; best shapes found; machine-learned potential)

C/N=C1/COC(=O)/C1=C/O < C/N=C(/C=O)C(=C=O)CO < C=N/C(C=O)=C(\C=O)CO
0, 91 ± 3, 115 ± 3

CC1C=C(F)C(=O)O1 < CC1=CC(F)C(=O)O1 < C=C1CC(F)C(=O)O1 < CC(=O)CC(F)=C=O < C[C@@]12C[C@]1(F)C(=O)O2 < C/C(O)=C\C(F)=C=O < C=C(O)CC(F)=C=O
0, 8 ± 2, 16 ± 2, 138 ± 2, 146 ± 2, 161 ± 2, 180 ± 2

C/C=C(\CN)C(O)O < C=C(C(C)N)C(O)O < CCC1(C(O)O)CN1 < C[C@@H]1[C@@H](O)[C@]1(O)CN
0, 2 ± 2, 31 ± 2, 61 ± 2

C=CC1(N)NCPN1 < C=C=C(N)NPCN < C=C=C([NH3+])[N-]PCN
0, 112 ± 2, 266 ± 2

BC1(Cl)CC1=N < B/C(Cl)=C1/CN1 < B[C@@]1(Cl)[C@H]2CN21
0, 10 ± 2, 68 ± 2

C[C@@H]1CCN[C@@H]1C(=O)S < C[C@@H]1CCN[C@@H]1C(O)=S < OC(=S)CC1CCNC1 < O[C@@H](S)C[C@H]1C=NCC1 < O[C@@]1(S)C[C@@H]2CCN[C@@H]21 < C=CCCN/C=C(/O)S
0, 6 ± 3, 24 ± 3, 54 ± 3, 81 ± 3, 151 ± 3

C[C@@H]1C=CC[C@@H]1O < CC1=CCCOC1 < C/C=C\C(C)=C\O < C=C/C=C(/C)CO < C=C(C)/C=C\CO < C/C=C/C1(C)CO1 < C=C[C@@H]1[C@H](C)[C@H]1O < C=CCC1(C)CO1
0, 19 ± 1, 52 ± 1, 62 ± 1, 73 ± 1, 100 ± 1, 105 ± 1, 110 ± 1

N=C=CC1(F)COCC1=O < NC#CC1(F)COCC1=O < NC#CC1(F)COC=C1O < N=C=C1[C@]2(F)COC[C@]12O < COCC(=O)C(F)=C=C=N
0, 57 ± 3, 88 ± 3, 125 ± 3, 128 ± 3

CC/C(C)=C1/OCC=NC1=O < CCC(C)(CC#N)C(O)=C=O < C=C=NC(=O)/C(O)=C(/C)CC
0, 18 ± 3, 37 ± 3

CC1=NC/C(=C/O)C1=S < CC1=NCC(C=O)=C1S < CC1=C(S)/C(=C\O)C=N1 < C=C=NC/C(C=S)=C/O
0, 8 ± 3, 24 ± 3, 166 ± 3